Calculated reaction energies (gas phase, electronic energies; products apart; closed-shell steps only; from a machine-learned potential)

Start: CC/C(=N/C)C(C)NO
* CC/C(=[NH+]/C)C(C)N[O-], reaction energy +1.25 ± 0.09 eV  ([1,5] hydrogen shift)
* CC/C(=N/C)C(C)=N.O, reaction energy -1.24 ± 0.03 eV  (loss of water)
* CC[C@@]1(NC)ON[C@@H]1C, reaction energy +0.32 ± 0.03 eV
* C.C=N/C(=C/NO)CC, reaction energy +0.85 ± 0.03 eV  (loss of methane)